Lowest calculated barriers found (electronic energies, gas phase; relative to separate molecules; products apart, ions in contact; closed-shell steps only; machine-learned potential)

{"reactant": "CC1(C)CCC(S[SiH](N)F)=N1", "reactions_kcal_mol": [{"product": "CC1(C)CCC([NH2+][SiH](F)[S-])=N1", "barrier": 54.3, "reaction_energy": 15.0, "error": 0.8, "type": "[1,3] shift of a group"}, {"product": "CC1(C)CC[C@H]2S[Si@](N)(F)N21", "barrier": 68.5, "reaction_energy": -16.2, "error": 0.9}, {"product": "C.CC1=NC(S[SiH](N)F)=CC1", "barrier": 79.7, "reaction_energy": 22.7, "error": 0.8, "type": "loss of methane"}]}

* * *

{"reactant": "Br.C/C=C(/C)C(=O)NC", "reactions_kcal_mol": [{"product": "C/[NH+]=C1\\O[C@H](C)[C@H]1C.[Br-]", "barrier": 37.3, "reaction_energy": 3.2, "error": 0.6}, {"product": "C=[NH+]/C(O)=C(/C)CC.[Br-]", "barrier": 67.7, "reaction_energy": 15.9, "error": 0.6}]}

* * *

{"reactant": "COC(CCO)c1ccccc1", "reactions_kcal_mol": [{"product": "C=O.OCC/C=C1/C=CC=CC1", "barrier": 65.3, "reaction_energy": 41.2, "error": 0.5, "type": "loss of formaldehyde"}, {"product": "CO[C@H]1CCO[C@@]12C=CC=CC2", "barrier": 75.0, "reaction_energy": 26.8, "error": 0.5}, {"product": "C=O.COC(C)c1ccccc1", "barrier": 93.7, "reaction_energy": 18.9, "error": 0.5, "type": "loss of formaldehyde"}]}

* * *

{"reactant": "C=CC1(Cl)ON[SiH2]N1O", "reactions_kcal_mol": [{"product": "C=CC1(Cl)NO[SiH2]NO1", "barrier": 44.9, "reaction_energy": -11.6, "error": 0.6}, {"product": "C/C=C(/Cl)ON[SiH2]N=O", "barrier": 60.0, "reaction_energy": 32.0, "error": 2.1}, {"product": "C[C@H]1ON2[SiH2]NO[C@]12Cl", "barrier": 69.4, "reaction_energy": 6.3, "error": 0.6}, {"product": "C[C@H]1N2O[C@]1(Cl)N(O)[SiH2]2", "barrier": 81.8, "reaction_energy": 12.4, "error": 0.7}]}